Calculated relative energies of isomers, kcal/mol (electronic energies, gas phase; best shapes found; from a machine-learned potential, ±0.6 kcal/mol)

CC1=NCC(C#N)S1  0.0
CC(=S)N/C=C/C#N  6.2
C=C1NCC(C#N)S1  12.9
C=C=NCC(S)C#N  35.5
S=C1CC2=NC2CN1  41.2
CC1=[NH+][CH-]C(C#N)S1  42.0
S=C1CN=C=CCN1  45.9
C=NC(=C)SC=C=N  54.0

C[C@@H]1CN=C[C@](Cl)(C#N)O1  0.0
C[C@H]1O[C@]2(Cl)C=N[C@H]1C2=N  9.4
C/C=C/N=C\C(O)(Cl)C#N  14.3
[C-]#[N+]C[C@@H](C)O[C@@H](Cl)C#N  19.0
C=CC/N=C\C(O)(Cl)C#N  22.2
C=COC(Cl)(C#N)CN=C  28.3

COc1ccc(NC(=O)O)cc1  0.0
COc1ccc(N=C(O)O)cc1  18.0
COC1=CC/C(=N\C(=O)O)C=C1  30.7
COC1=CC/C(=N/C(=O)O)C=C1  31.8

CC(C)N(C#N)C(=O)O  0.0
CC1CN[C]N1C(=O)O  17.8
CC(C)/N=C(\O)OC#N  34.6